Lowest calculated barriers found (gas phase, electronic energies; products apart; closed-shell steps only; from a machine-learned potential)

# O=C(F)C1(SCO)CO1
- F.O=C1OCSC12CO2: barrier 173 ± 3 kJ/mol, ΔE -1 ± 3 kJ/mol  (loss of hydrogen fluoride)
- O=CC(SCO)C(=O)F: barrier 195 ± 9 kJ/mol, ΔE -83 ± 3 kJ/mol
- O=C(F)/C(C[O-])=[S+]\CO: barrier 216 ± 9 kJ/mol, ΔE 181 ± 9 kJ/mol  (ring opening)
- C=O.O=C(F)C1(S)CO1: barrier 221 ± 3 kJ/mol, ΔE 81 ± 3 kJ/mol  (loss of formaldehyde)
- O[C@]1(F)OCS[C@@]12CO2: barrier 249 ± 3 kJ/mol, ΔE -6 ± 3 kJ/mol
- O[C@]1(F)OCS[C@]12CO2: barrier 253 ± 3 kJ/mol, ΔE -6 ± 3 kJ/mol


# C/C(N)=C(\CO)C(=N)CO
- C=C(N)C(=C)C(=N)CO.O: barrier 238 ± 3 kJ/mol, ΔE 51 ± 3 kJ/mol  (loss of water)
- CC(=N)C(CO)C(=N)CO: barrier 243 ± 3 kJ/mol, ΔE -15 ± 3 kJ/mol  ([1,3] hydrogen shift)